Easiest calculated reactions found for CC(=O)OCOC(C)=O, by partner (electronic energies, gas phase; relative to separate molecules; closed-shell steps only; from a machine-learned potential, ±3 kJ/mol)

- hydrazine → CC(=O)OCOC(C)(O)NN (barrier 156 kJ/mol, reaction energy -15 kJ/mol)
- formonitrile oxide → CC(=O)OCO/C=N\OC(C)=O (barrier 173 kJ/mol, reaction energy -92 kJ/mol)
- methanethiol → CSC(C)(O)OCOC(C)=O (barrier 181 kJ/mol, reaction energy 8 kJ/mol)
- nitrone → C=[N+]([O-])COC(C)OCOC(C)=O (barrier 252 kJ/mol, reaction energy 37 kJ/mol)
- methyl vinyl ether → C=C(OCCOC)OCOC(C)=O (barrier 257 kJ/mol, reaction energy 82 kJ/mol)
- trimethylphosphine → CC(=O)OCOC(C)(O)CP(C)C (barrier 335 kJ/mol, reaction energy 0 kJ/mol)